Isomers by computed energy, kcal/mol (gas phase, no zero-point energy; best shapes found; ±0.6 kcal/mol)

CCO/C(C)=C/CC=C=O  0
CCO/C(C)=C\CC=C=O  1
C#COC(C)(C=C)OCC  36
C=CC1(C)O[C]CCCO1  49

---

CC1=CC=COC1(C)Cl  0
CC1=C(C)C(Cl)C=CO1  1
CC1=C(C)OC(Cl)C=C1  1
C=C1C=CCOC1(C)Cl  6
CC1=C(Cl)OC(C)C=C1  7
C/C(Cl)=C(C)/C=C\C=O  13
C=C(Cl)/C(C)=C\CC=O  16
C[C@]12C=CCO[C@@]1(Cl)C2  23